Substituent effects on [R]C1CO1 with borohydride, computed (gas phase, no zero-point energy; relative to the pair in contact; products in contact; lowest routes found)

R = cyclopropyl: C1CC1C1CO1.[BH4-] → B.[O-]CCC1CC1

R,barrier / kJ/mol,reaction energy / kJ/mol
H,79 ± 1,+18 ± 1
2-hydroxyethyl,87 ± 2,-4 ± 2
cyclopropyl,92 ± 2,+32 ± 2
acetyl,93 ± 2,+29 ± 2
methyl,95 ± 2,+33 ± 1
4-aminophenyl,98 ± 3,+35 ± 3
allyl,99 ± 2,+37 ± 2
fluoro,122 ± 1,+56 ± 1